Calculated reaction path (gas phase, electronic energies; from a machine-learned potential, ±3 kJ/mol)

C=C1C[C@@H](O)[C@@]1(C)SO → C/C(CC=O)=C(/C)SO

Reactant (Å):
C -2.10 1.30 0.00
C -1.19 0.34 -0.16
C -1.23 -1.12 -0.58
C 0.20 -1.26 -0.02
O 1.16 -1.92 -0.81
C 0.30 0.30 0.13
C 0.80 0.87 1.43
S 1.13 1.00 -1.31
O 2.70 0.60 -0.96
H -1.81 2.28 0.36
H -3.14 1.12 -0.21
H -2.00 -1.74 -0.14
H -1.25 -1.24 -1.66
H 0.23 -1.74 0.96
H 0.99 -1.65 -1.72
H 0.56 1.93 1.50
H 0.34 0.36 2.27
H 1.88 0.76 1.50
H 2.75 -0.37 -1.03

Transition state (Å), 203 kJ/mol above it:
C -1.20 0.74 -1.59
C -0.84 0.32 -0.32
C -1.43 -1.00 0.14
C -0.31 -1.76 -0.46
O -0.21 -1.80 -1.77
C 0.40 0.59 0.30
C 0.86 0.16 1.66
S 1.38 1.77 -0.52
O 2.43 2.27 0.66
H -0.66 1.52 -2.11
H -2.22 0.56 -1.92
H -1.51 -1.13 1.21
H -2.39 -1.19 -0.34
H 0.46 -2.27 0.11
H -0.62 -0.90 -2.09
H 0.89 1.01 2.34
H 0.19 -0.59 2.08
H 1.86 -0.26 1.63
H 3.24 1.77 0.55

Product (Å), at -39 kJ/mol:
C -1.05 0.65 -1.68
C -0.53 0.10 -0.39
C -1.16 -1.22 -0.00
C -0.42 -2.33 -0.71
O -0.88 -3.00 -1.60
C 0.49 0.64 0.31
C 1.06 0.11 1.60
S 1.35 2.02 -0.36
O 1.62 2.95 0.99
H -0.67 1.65 -1.88
H -2.14 0.69 -1.65
H -1.11 -1.40 1.07
H -2.20 -1.25 -0.32
H 0.62 -2.49 -0.37
H -0.78 0.01 -2.52
H 1.11 0.90 2.34
H 0.46 -0.70 2.01
H 2.07 -0.27 1.44
H 2.50 2.76 1.30

Bond lengths, start to saddle to product (Å; atoms in order): C4–C6 1.57, 2.57, 3.27; O5–H15 0.96, 1.04, 3.14; C1–H15 4.60, 1.81, 1.09